Easiest reactions found, calculated (gas phase, electronic energies; reactants and products apart; closed-shell steps only)

{"reactant": "O[C@@]12NN1C[C@]21[BH2-][OH+]1", "reactions_kj_mol": [{"product": "O=C1NNCC12[BH2-][OH+]2", "barrier": 204, "reaction_energy": -193, "error": 2}, {"product": "NN1CC2([BH2-][OH+]2)C1=O", "barrier": 208, "reaction_energy": -132, "error": 3}, {"product": "[NH-][N+]1=C(O)C(BO)C1", "barrier": 210, "reaction_energy": -207, "error": 2}]}

{"reactant": "B/C=C(/O)Cl.CB1CN1C", "reactions_kj_mol": [{"product": "B/C=C(\\Cl)CN(C)B(C)O", "barrier": 162, "reaction_energy": -325, "error": 3}]}

{"reactant": "CC(Cl)OCCS", "reactions_kj_mol": [{"product": "C=COCCS.Cl", "barrier": 178, "reaction_energy": 89, "error": 2, "type": "loss of hydrogen chloride"}, {"product": "C=CS.CC(O)Cl", "barrier": 303, "reaction_energy": 71, "error": 2}, {"product": "CC=O.SCCCl", "barrier": 311, "reaction_energy": 41, "error": 2, "type": "loss of acetaldehyde"}, {"product": "C=CCl.OCCS", "barrier": 330, "reaction_energy": 97, "error": 2}, {"product": "C=COC(C)Cl.S", "barrier": 343, "reaction_energy": 84, "error": 2, "type": "loss of hydrogen sulfide"}, {"product": "C=S.COC(C)Cl", "barrier": 352, "reaction_energy": 123, "error": 2}]}

{"reactant": "C#CC(C)(C=N)CCF", "reactions_kj_mol": [{"product": "C#N.C=C=C(C)CCF", "barrier": 169, "reaction_energy": 26, "error": 3, "type": "loss of hydrogen cyanide"}, {"product": "C#CC(C)(C=C)C=N.F", "barrier": 262, "reaction_energy": 55, "error": 3, "type": "loss of hydrogen fluoride"}, {"product": "C#CC(=C)CCF.C=N", "barrier": 357, "reaction_energy": 110, "error": 9}, {"product": "C#CC(C)CCF.C#N", "barrier": 404, "reaction_energy": 36, "error": 3, "type": "loss of hydrogen cyanide"}]}

{"reactant": "CS/C=C(/N)Cl.N/C=C1\\CCS1", "reactions_kj_mol": [{"product": "CS[C@@H](C(=N)Cl)[C@H](N)[C@H]1CCS1", "barrier": 116, "reaction_energy": -117, "error": 4, "type": "addition"}, {"product": "CSC[C@@](N)(Cl)[C@]1(C=N)CCS1", "barrier": 124, "reaction_energy": -100, "error": 4, "type": "addition"}, {"product": "CS[C@@H](C(=N)Cl)[C@@H](N)[C@@H]1CCS1", "barrier": 136, "reaction_energy": -108, "error": 4, "type": "addition"}, {"product": "CS[C@@H]([C@@H](N)Cl)[C@@]1(C=N)CCS1", "barrier": 150, "reaction_energy": -119, "error": 4, "type": "addition"}]}

{"reactant": "NCCC1=C(F)CC1", "reactions_kj_mol": [{"product": "C=C(F)C(=C)CCN", "barrier": 155, "reaction_energy": -35, "error": 2, "type": "ring opening"}, {"product": "C=CC1=C(F)CC1.N", "barrier": 274, "reaction_energy": 46, "error": 2, "type": "loss of ammonia"}, {"product": "F[C@@]12CC[C@H]1CCN2", "barrier": 323, "reaction_energy": 5, "error": 2}, {"product": "C=N.CC1=C(F)CC1", "barrier": 431, "reaction_energy": 89, "error": 2}]}